[R]CC(=O)C=C with hydrogen chloride (addition): computed barriers against R (electronic energies, gas phase; relative to separate molecules; lowest routes found)

R = 4-aminophenyl: C=CC(=O)Cc1ccc(N)cc1.Cl → CC(Cl)C(=O)Cc1ccc(N)cc1

barrier, kcal/mol
C=CC(=O)Cc1ccc(N)cc1.Cl → CC(Cl)C(=O)Cc1ccc(N)cc1: 40.1 ± 0.9
C=CC(=O)CCCl.Cl → CC(Cl)C(=O)CCCl: 40.4 ± 0.6
C=CC(=O)CC1CCC1.Cl → CC(Cl)C(=O)CC1CCC1: 41.0 ± 0.7
C=CC(=O)CC(F)(F)F.Cl → CC(Cl)C(=O)CC(F)(F)F: 41.4 ± 0.7
C=CC(=O)CCC(=O)O.Cl → CC(Cl)C(=O)CCC(=O)O: 42.1 ± 0.7
C=CC(=O)CCO.Cl → CC(Cl)C(=O)CCO: 42.3 ± 0.6
C=CC(C)=O.Cl → CC(=O)C(C)Cl: 42.4 ± 0.4
C=CC(=O)CC(F)F.Cl → CC(Cl)C(=O)CC(F)F: 42.5 ± 0.6
C=CC(=O)CBr.Cl → CC(Cl)C(=O)CBr: 42.6 ± 0.5
C=CC(=O)CCC#N.Cl → CC(Cl)C(=O)CCC#N: 42.7 ± 0.6
C=CC(=O)CO.Cl → CC(Cl)C(=O)CO: 45.1 ± 0.5